Calculated reactions, lowest barriers found (gas phase, electronic energies; products apart; from a machine-learned potential, ±0.6 kcal/mol)

Start: NC(=O)Nc1cccs1
* N/C(O)=N\c1cccs1, ΔE = 11.0 kcal/mol, barrier 42.5 kcal/mol
* [NH3+]/C([O-])=N/c1cccs1, ΔE = 29.3 kcal/mol, barrier 47.2 kcal/mol
* N=C([O-])/[NH+]=C1\CC=CS1, ΔE = 40.1 kcal/mol, barrier 48.6 kcal/mol
* N=C(O)Nc1cccs1, ΔE = 14.8 kcal/mol, barrier 48.9 kcal/mol
* N=C=O.Nc1cccs1, ΔE = 22.1 kcal/mol, barrier 53.0 kcal/mol
* N=C1CC=CS1.N=C=O, ΔE = 31.0 kcal/mol, barrier 66.5 kcal/mol
* NC(=O)/N=C1\CC=CS1, ΔE = 11.5 kcal/mol, barrier 73.8 kcal/mol
* NC(=O)N=C=C/C=C\S, ΔE = 44.0 kcal/mol, barrier 77.6 kcal/mol